Substitution at oxygen, calculated (gas phase, no zero-point energy; relative to the pair in contact; products in contact; closed-shell steps only; machine-learned potential)

barrier, reaction energy in kcal/mol
COC(=O)/C=C\F.O=[N+]=O>>CO[N+](=O)[O-].[O+]#C/C=C\F  4.3 ± 0.7  -5.6 ± 0.7
COC(=O)/C=C\Br.O=[N+]=O>>CO[N+](=O)[O-].[O+]#C/C=C\Br  19.9 ± 0.7  6.2 ± 0.7
C=CC(=O)OC.O=[N+]=O>>C=CC#[O+].COON=O  46.5 ± 0.8  38.7 ± 0.7
C=C(C)/C=C/C(=O)OC.[CH2-]C#N>>C=C(C)/C=C/[C-]=O.COCC#N  71.6 ± 2.2  37.5 ± 2.2
C/C=C/C(=O)OC.[C-]#N>>C/C=C/[C-]=O.COC#N  98.0 ± 2.1  61.4 ± 0.7